Calculated barriers for different R in [R]CC(=O)Cl with phosphaethene (addition) (gas phase, no zero-point energy; relative to separate molecules; lowest routes found; machine-learned potential, ±0.6 kcal/mol)

R = bromo: C=P.O=C(Cl)CBr → C=POC(Cl)CBr

barrier, kcal/mol
C=P.O=C(Cl)CCc1ccccc1 → C=POC(Cl)CCc1ccccc1: 44.1
C=P.O=C(Cl)CBr → C=POC(Cl)CBr: 44.4
C=P.O=C(Cl)COC(F)(F)F → C=POC(Cl)COC(F)(F)F: 44.7
C=P.COCC(=O)Cl → C=POC(Cl)COC: 45.1
C=P.CC(C)CC(=O)Cl → C=POC(Cl)CC(C)C: 45.7
C=P.O=C(Cl)CCCO → C=POC(Cl)CCCO: 48.3